[R]COC(=O)OC: computed barriers against R (electronic energies, gas phase; closed-shell steps only; lowest routes found)

R = ethyl: CCCOC(=O)OC → CCCOC1(O)CO1

barrier, kJ/mol
CCCOC(=O)OC → CCCOC1(O)CO1: 372 ± 1
CCOC(=O)OC → CCOC1(O)CO1: 372 ± 1
COC(=O)OCC(C)(C)C → CC(C)(C)COC1(O)CO1: 373 ± 2
COCOC(=O)OC → COCOC1(O)CO1: 374 ± 1
COC(=O)OCF → OC1(OCF)CO1: 382 ± 2
COC(=O)OCBr → OC1(OCBr)CO1: 383 ± 2
COC(=O)OCC#N → N#CCOC1(O)CO1: 384 ± 2
COC(=O)OCOC(F)(F)F → OC1(OCOC(F)(F)F)CO1: 390 ± 3